Calculated relative energies of isomers, kcal/mol (electronic energies, gas phase; best shapes found; ±0.6 kcal/mol)

N[C@H](Cl)C(=O)[C@H](F)C=O  0.0
N/C(Cl)=C(/O)C(F)C=O  7.5
N/C(Cl)=C1/O[C@@H](O)[C@H]1F  20.2